Computed activation energies (electronic energies, gas phase; relative to separate molecules; closed-shell steps only; machine-learned potential)

C#[N+][O-].C[Si](C)(C)C=O
* C[Si](C)(C)C1OC=NO1, Ea = 40 ± 3 kJ/mol
* C[Si](C)(C=O)C/C=N\O, Ea = 181 ± 3 kJ/mol
* C#N.CO[Si](C)(C)C=O, Ea = 226 ± 3 kJ/mol

CC1BCCNN1
* BCCN/N=C/C, Ea = 123 ± 2 kJ/mol
* [BH2-]1CC=[NH+]NCC1, Ea = 134 ± 2 kJ/mol
* BC(C)NNC=C, Ea = 137 ± 2 kJ/mol
* CC1=[BH-]CC[NH2+]N1, Ea = 172 ± 2 kJ/mol

CC#CC(CC)(CC)CO
* C=O.CC=C=C(CC)CC, Ea = 194 ± 2 kJ/mol
* CCC(=C=C(C)CO)CC, Ea = 306 ± 2 kJ/mol
* CCC1(CC)C=C(C)OC1, Ea = 316 ± 2 kJ/mol
* C/C=C1/OCC1(CC)CC, Ea = 331 ± 2 kJ/mol
* C=O.CC#CC(CC)CC, Ea = 381 ± 2 kJ/mol

CC(C)C=O.c1c[nH]cn1
* CC(C)[C@H](O)[C@@H]1C=NC=N1, Ea = 147 ± 3 kJ/mol
* CC(C)C(=O)C1N=CCN1, Ea = 214 ± 3 kJ/mol

CCC1(C(C)=S)CCN1C
* C=NCC/C(CC)=C(\C)S, Ea = 155 ± 3 kJ/mol
* C=C.CC/C(=N\C)C(C)=S, Ea = 287 ± 9 kJ/mol

C=C(C)c1ccco1.NO
* CC(C)(NO)c1ccco1, Ea = 192 ± 9 kJ/mol
* CC(CON)c1ccco1, Ea = 233 ± 3 kJ/mol
* C=C(C)C1=CCC(ON)O1, Ea = 238 ± 3 kJ/mol
* C=C(C)[C@H]1C=C[C@H](ON)O1, Ea = 257 ± 3 kJ/mol
* C/C(CNO)=C1\CC=CO1, Ea = 295 ± 3 kJ/mol
* CC(CNO)c1ccco1, Ea = 324 ± 3 kJ/mol

Cl.Clc1ccco1
* ClC1(Cl)C=CCO1, Ea = 121 ± 2 kJ/mol
* ClC1=CC(Cl)CO1, Ea = 137 ± 2 kJ/mol
* Cl[C@H]1C=C[C@H](Cl)O1, Ea = 139 ± 2 kJ/mol
* ClC1(Cl)CC=CO1, Ea = 160 ± 2 kJ/mol
* Cl[C@H]1C=CO[C@@H]1Cl, Ea = 163 ± 2 kJ/mol
* ClC1=CCC(Cl)O1, Ea = 166 ± 2 kJ/mol

C#[N+][O-].O=Cc1ccc(F)cc1
* Fc1ccc(C2OC=NO2)cc1, Ea = 64 ± 4 kJ/mol

C=C1CCP1.CC(=O)CO
* CC(O)(CO)CC1=PCC1, Ea = 120 ± 3 kJ/mol
* CC(O)(CO)CC1=CCP1, Ea = 136 ± 3 kJ/mol
* C/C(=C/O)OCC1CCP1, Ea = 160 ± 3 kJ/mol
* C=C(CO)OC1(C)CCP1, Ea = 162 ± 3 kJ/mol
* C=C(CO)OCC1CCP1, Ea = 184 ± 3 kJ/mol
* CC(CO)OCC1=CCP1, Ea = 195 ± 3 kJ/mol
* CC(=O)COC1(C)CCP1, Ea = 204 ± 3 kJ/mol
* C=C1CCP1OC(C)CO, Ea = 215 ± 3 kJ/mol

Oc1ccccc1.c1ccoc1
* OC1=CC=C[C@H]2[C@@H]1[C@H]1C=C[C@@H]2O1, Ea = 167 ± 2 kJ/mol
* O=C1C=CC=C[C@H]1[C@@H]1C=COC1, Ea = 168 ± 2 kJ/mol
* O=C1C=CC=C[C@H]1[C@H]1C=COC1, Ea = 169 ± 2 kJ/mol
* O[C@@]12C=C[C@@H](C=C1)[C@H]1OC=C[C@H]12, Ea = 176 ± 2 kJ/mol
* OC1=C[C@H]2C=C[C@@H]1[C@H]1C=CO[C@@H]21, Ea = 178 ± 2 kJ/mol
* OC1=C[C@H]2C=C[C@@H]1[C@@H]1C=CO[C@H]21, Ea = 181 ± 2 kJ/mol
* O[C@]12C=CC=C[C@H]1[C@@H]1C=C[C@H]2O1, Ea = 184 ± 2 kJ/mol
* C1=COC(Oc2ccccc2)C1, Ea = 221 ± 2 kJ/mol
* OC1=CCC=CC1c1ccoc1, Ea = 283 ± 3 kJ/mol

C[C@H]1OCC[C@]1(N)CO
* C=CC(N)(CO)CCO, Ea = 298 ± 3 kJ/mol
* C=C[C@](N)(CO)[C@@H](C)O, Ea = 369 ± 3 kJ/mol
* C[C@H]1OCC[C@]1(N)C=O.[H][H], Ea = 389 ± 3 kJ/mol
* C=O.C[C@H]1OCC[C@H]1N, Ea = 403 ± 3 kJ/mol
* CCOC(C)C(=N)CO, Ea = 413 ± 3 kJ/mol
* CCOCCC(=N)CO, Ea = 426 ± 3 kJ/mol

BO.Cc1ccc(-c2ccco2)cc1
* CC1=CCC(BO)(c2ccco2)C=C1, Ea = 157 ± 4 kJ/mol
* BOC1C=C(c2ccc(C)cc2)OC1, Ea = 224 ± 4 kJ/mol